Loss of formic acid: 9 computed examples (electronic energies, gas phase; products apart; closed-shell steps only; from a machine-learned potential, ±2 kJ/mol)

barrier, reaction energy in kJ/mol
- CC(C)C#CC(=S)OCO → CC(C)C=C=C=S.O=CO: 236, 12
- O=COC/C=C/[SiH3] → C=C=C[SiH3].O=CO: 277, 93
- CC(=C=N)OCO → CC#CN.O=CO: 206, -15
- N=C[C@@H]1CO[C@H](O)O1 → N=CCC=O.O=CO: 289, -2
- O[C@@H]1OC[C@H](CS)O1 → CC(=O)CS.O=CO: 346, -21
- CC(C)C#CC(=S)OCO → CC(C)C#CC=S.O=CO: 270, 18
- OCOC1C=NC1 → C1=CNC1.O=CO: 226, -9
- O[C@@H]1OC[C@H](CS)O1 → O=CCCS.O=CO: 292, 2
- CC[C@@]12C[C@@H](N1)O[C@H](O)O2 → CCC(=N)CC=O.O=CO: 135, -40